Substituent effects on [R]C#C with imidazole (addition), calculated (gas phase, electronic energies; relative to separate molecules; lowest routes found; machine-learned potential, ±0.03 eV)

R = 2-furyl: C#Cc1ccco1.c1c[nH]cn1 → C=C(c1ccco1)C1C=NC=N1

R,barrier relative to R = H / eV,reaction energy / eV
amino,-0.59,-1.21
methylthio,-0.39,-0.92
2-thienyl,-0.20,-0.92
2-furyl,-0.17,-1.01
ethyl,-0.10,-0.85
carboxy,-0.06,-1.25
cyanomethyl,-0.03,-1.04
H,0.00,-0.93
(R = H: 2.22 eV)